Computed reactions and their energies (electronic energies, gas phase; reactants and products apart; closed-shell steps only; from a machine-learned potential, ±0.7 kcal/mol)

From CC1(C)C=C1Br.SNNC#CCl

| product | reaction energy (kcal/mol) | kind |
|---|---|---|
| CC1(C)CC1(Br)C(Cl)=C=NNS | -71.8 | addition |

From CSCC(=O)S.S/C=C/CS

| product | reaction energy (kcal/mol) | kind |
|---|---|---|
| CSCC(=O)S/C=C/CS.S | -2.7 |  |
| CS/C=C(\S)OC(S)CCS | +1.7 | addition |
| CSCC(O)(S)SC/C=C/S | -3.9 | addition |
| CSCC(O)(S)S/C=C/CS | -2.5 | addition |
| CSC[C@@H](S)O[C@H](C=S)CS | +5.9 | addition |
| CSC[C@@](O)(S)[C@H](S)/C=C/S | -5.1 | addition |
| CSC[C@@H](S)O[C@@H](C=S)CS | +6.5 | addition |

From BC(CCl)/C(=N/C)C(C)=S

| product | reaction energy (kcal/mol) | kind |
|---|---|---|
| BC(=C)/C(=N/C)C(C)=S.Cl | +15.0 | loss of hydrogen chloride |

From CC#C/C(C)=C(\O)Br

| product | reaction energy (kcal/mol) | kind |
|---|---|---|
| CC=C=C(C)C(=O)Br | -15.5 | [1,5] hydrogen shift |
| Br.CC#CC(C)=C=O | +15.1 | loss of hydrogen bromide |
| C=C=C=C(C)C(O)Br | +11.8 | [1,5] hydrogen shift |

From C=NC1=C(C)CCCC1=S

| product | reaction energy (kcal/mol) | kind |
|---|---|---|
| C=C1CCCC(=S)/C1=N/C | +8.2 | [1,5] hydrogen shift |
| CC12CCCC(=S)C1=NC2 | +12.6 | ring closure (ring of 4) |
| C=N[C@@]12C[C@@H]1CCCC2=S | +16.6 |  |
| C#N.CC1=C=C(S)CCC1 | +47.7 | loss of hydrogen cyanide |
| C=C.C=NC(=C=S)C(=C)C | +55.5 | retro-[4+2] cycloaddition |
| C/N=C1\C(=S)CCC=C1C | +1.0 | [1,5] hydrogen shift |
| C=CC(=S)C(N=C)C(=C)C | +29.0 |  |

From C=CC(=C)[C@@H](F)[C@@H](N)ON

| product | reaction energy (kcal/mol) | kind |
|---|---|---|
| C=CC(=C)C(F)C=N.[NH3+][O-] | +41.6 |  |
| C=C1[C@@H](F)[C@H](ON)N[C@@H]1C | -10.3 |  |
| C=CC(=C)C(F)C=N.NO | +17.1 |  |

From CC1OCSC(=O)SC1=C=N

| product | reaction energy (kcal/mol) | kind |
|---|---|---|
| C/C=C(\C#N)SC(=O)SCO | -15.3 |  |
| C/C=C(/C=N)SC(=O)SC=O | -12.7 |  |
| C/C=C(\C=N)SC(=O)SC=O | -10.9 |  |
| CC(OCSC=O)C(=S)C#N | +1.6 |  |
| C=COCSC(=O)SC#CN | +30.9 |  |
| CC(=C=C=N)OCSC(O)=S | +30.7 |  |

From C=C(ON)C([SiH3])OC

| product | reaction energy (kcal/mol) | kind |
|---|---|---|
| C/C(=C\[SiH3])ON.C=O | +1.5 | loss of formaldehyde |
| C/C(=C/[SiH3])ON.C=O | +3.0 | loss of formaldehyde |
| C=C=COC.NO[SiH3] | +7.5 |  |